Calculated relative energies of isomers, eV (gas phase, electronic energies; best shapes found)

C[C@@H]1CCO[C@]1(C)C#N  0.00
C/C(C#N)=C(\C)CCO  0.31 ± 0.03
C=C[C@@H](C)[C@](C)(O)C#N  0.53 ± 0.03
C[C@@H]1C[C@@H]2N[C][C@@]1(C)O2  1.71 ± 0.03

Pc1ccno1  0.00
O/N=C/C#CP  1.78 ± 0.02
[O-]/[NH+]=C\C#CP  2.18 ± 0.02
O=NCC#CP  2.51 ± 0.02
ON1CC1=C=P  3.14 ± 0.02

[N-]=[N+]=NC(=O)CC(=O)CC(N)=O  0.00
[N-]=[N+]=NC(=O)CC(=O)CC(=N)O  0.59 ± 0.04
NC(=O)CC(=O)Cc1nnno1  0.60 ± 0.04
[N-]=[N+]=NC1(O)CC(=O)C=C(N)O1  0.71 ± 0.04
NC(=O)CC(=O)C/N=N\N=C=O  0.82 ± 0.04

C=C(C(C)=O)/C(N)=C\C  0.00
CCC(=N)C1=C(C)OC1  0.78 ± 0.03
C=C1OC/C1=C(\N)CC  0.91 ± 0.03
C/C=C(/N)C1=C(C)OC1  0.97 ± 0.03
C/C=C1/[NH2+]C/C1=C(/C)[O-]  2.01 ± 0.03